Isomers by computed energy, kJ/mol (gas phase, no zero-point energy; best shapes found; from a machine-learned potential, ±1.7 kJ/mol)

isomer,energy
C/C=C(/C=O)CCN,0
C/C(C=O)=C\CCN,18
C[C@H]1[C@@H](O)[C@@]12CCN2,143
CC1=C(CCN)C1O,148

---

isomer,energy
O=Cc1ccccc1,0
O=C=C1C=CCC=C1,136
O=C=C1C=CC=CC1,149
C1=CC2=COC2C=C1,271

---

isomer,energy
CC(=O)OCOC(=O)O,0
CC1(O)OCOC(=O)O1,57
C=C(O)OCOC(=O)O,114

---

isomer,energy
C/C(=C\C=C/F)OCCl,0
C=C(/C=C/CF)OCCl,19
C=C/C=C(\CF)OCCl,33
FCC1C=C(OCCl)C1,56

---

isomer,energy
N=C=CC=N,0
N=C1[C]NC1,173
N=C1[C@@H]2N[C@H]12,207
N=C1C=[NH+][CH-]1,217
NC1=C2NC12,265

---

isomer,energy
C[C@@H]1OC[C@@H](S)S1,0
C[C@H](O)S[C@H]1CS1,31
CC(O)SCC=S,42